Calculated barriers (gas phase, electronic energies)

Start: N/C=C1/CCOSC(O)C1=O
→ N=CC1=C(O)C(O)SOCC1: barrier 13.8 ± 0.8 kcal/mol  ([1,5] hydrogen shift)
→ N=C[C@@H]1CCOS[C@H](O)C1=O: barrier 71.8 ± 0.8 kcal/mol  ([1,3] hydrogen shift)

* * *

Start: N[C@@H]1C=CC(=O)[C@@H]1O
→ N/C=C\C=C(\O)C=O: barrier 45.2 ± 0.6 kcal/mol
→ [NH2+]=C1CC=C([O-])C1O: barrier 56.6 ± 0.6 kcal/mol  ([1,2] hydrogen shift)
→ O=C1C[C@H]2N[C@H]2[C@H]1O: barrier 67.6 ± 0.6 kcal/mol
→ NC(C=O)CC=C=O: barrier 82.3 ± 2.1 kcal/mol
→ C=CC(=O)C(O)C=N: barrier 86.4 ± 0.6 kcal/mol
→ N[C@@H]1[C@H]2CC(=O)[C@@H]1O2: barrier 86.7 ± 0.6 kcal/mol
→ NC1=CC=C(O)C1O: barrier 90.3 ± 0.6 kcal/mol  ([1,5] hydrogen shift)

* * *

Start: CC(=S)/C(=C/Br)N=C=O
→ CC1=C(N=C=O)C(Br)S1: barrier 27.9 ± 0.7 kcal/mol  (ring closure (ring of 4))
→ CC(=S)C1=NC(=O)C1Br: barrier 52.0 ± 0.6 kcal/mol  (ring closure (ring of 4))
→ OC1=N/C(=C\Br)C(=S)C1: barrier 83.9 ± 0.6 kcal/mol
→ C=c1sc(O)n/c1=C\Br: barrier 95.7 ± 0.6 kcal/mol